Calculated reactions, lowest barriers found (electronic energies, gas phase; reactants and products apart; closed-shell steps only; from a machine-learned potential)

Reactant: CC#CC[C@@H](C)[C@@H](C)CCS
Product: C=C=CC.C=CC(C)CCS
Barrier: 65.8 ± 0.8 kcal/mol
Reaction energy: 26.3 ± 0.8 kcal/mol

Reactant: CC#CC[C@@H](C)[C@@H](C)CCS
Product: C=C[C@H](C)[C@H](C)CC#CC.S
Barrier: 71.6 ± 0.8 kcal/mol
Reaction energy: 19.1 ± 0.8 kcal/mol

Reactant: CC#CC[C@@H](C)[C@@H](C)CCS
Product: C=S.CC#CCC(C)C(C)C
Barrier: 89.1 ± 0.8 kcal/mol
Reaction energy: 25.6 ± 0.8 kcal/mol

Reactant: C1C2OP12.PN=C=CS
Product: O=CC/P=[N+](P)/[C-]=C\S
Barrier: 23.2 ± 2.1 kcal/mol
Reaction energy: -11.6 ± 2.1 kcal/mol

Reactant: C=C(Cl)/C=C/[Si](C)(C)C
Product: C[Si](C)(C)C1C=C(Cl)C1
Barrier: 44.5 ± 0.6 kcal/mol
Reaction energy: 9.5 ± 0.6 kcal/mol

Reactant: C=C(Cl)/C=C/[Si](C)(C)C
Product: C#C/C=C/[Si](C)(C)C.Cl
Barrier: 69.1 ± 0.6 kcal/mol
Reaction energy: 32.7 ± 0.6 kcal/mol

Reactant: C=C(Cl)/C=C/[Si](C)(C)C
Product: C=C=C=C[Si](C)(C)C.Cl
Barrier: 79.9 ± 0.6 kcal/mol
Reaction energy: 37.0 ± 0.6 kcal/mol

Reactant: C=C(Cl)/C=C/[Si](C)(C)C
Product: C/C(Cl)=C/C1C[Si]1(C)C
Barrier: 81.8 ± 0.6 kcal/mol
Reaction energy: 17.8 ± 0.6 kcal/mol

Reactant: C=C(Cl)/C=C/[Si](C)(C)C
Product: C=CC(=C)Cl.C=[Si](C)C
Barrier: 91.5 ± 0.7 kcal/mol
Reaction energy: 53.9 ± 0.6 kcal/mol

Reactant: C=C(Cl)/C=C/[Si](C)(C)C
Product: CC/C(Cl)=C\C=[Si](C)C
Barrier: 95.0 ± 0.7 kcal/mol
Reaction energy: 25.5 ± 0.6 kcal/mol

Reactant: C=CC(OC(=O)Cc1ccco1)C(=C)C
Product: C=C[C@@H]1O[C@](O)(Cc2ccco2)CC1=C
Barrier: 56.1 ± 0.6 kcal/mol
Reaction energy: 4.6 ± 0.6 kcal/mol

Reactant: C=CC=C
Product: C1=CCC1
Barrier: 46.9 ± 0.7 kcal/mol
Reaction energy: 11.6 ± 0.2 kcal/mol

Reactant: C=CC=C
Product: C1[C@H]2C[C@@H]12
Barrier: 69.8 ± 0.2 kcal/mol
Reaction energy: 27.0 ± 0.2 kcal/mol

Reactant: C=CC=C
Product: C=C=CC
Barrier: 85.3 ± 0.2 kcal/mol
Reaction energy: 12.8 ± 0.2 kcal/mol

Reactant: C=CC=C
Product: C=C1CC1
Barrier: 97.0 ± 2.0 kcal/mol
Reaction energy: 19.9 ± 0.2 kcal/mol

Reactant: C=CC=C
Product: CC1C=C1
Barrier: 108.2 ± 0.3 kcal/mol
Reaction energy: 34.8 ± 0.2 kcal/mol

Reactant: C=CC=C
Product: C#C.C=C
Barrier: 115.3 ± 0.2 kcal/mol
Reaction energy: 43.7 ± 0.2 kcal/mol

Reactant: C=C(Cl)/C=C/COC
Product: COCC1C=C(Cl)C1
Barrier: 44.0 ± 0.6 kcal/mol
Reaction energy: 8.8 ± 0.6 kcal/mol

Reactant: C=C(Cl)/C=C/COC
Product: C=CCC(=C)Cl.C=O
Barrier: 52.3 ± 0.6 kcal/mol
Reaction energy: 13.1 ± 0.6 kcal/mol

Reactant: C=C(Cl)/C=C/COC
Product: CO/C=C/C=C(\C)Cl
Barrier: 70.7 ± 0.6 kcal/mol
Reaction energy: -6.8 ± 0.6 kcal/mol

Reactant: C=C(Cl)/C=C/COC
Product: C=C=C/C=C/OC.Cl
Barrier: 71.8 ± 0.6 kcal/mol
Reaction energy: 26.0 ± 0.6 kcal/mol

Reactant: C=C(Cl)/C=C/COC
Product: CO/C=C\C=C(/C)Cl
Barrier: 72.9 ± 0.6 kcal/mol
Reaction energy: -5.5 ± 0.6 kcal/mol

Reactant: C=C(Cl)/C=C/COC
Product: C#C/C=C/COC.Cl
Barrier: 74.3 ± 0.6 kcal/mol
Reaction energy: 32.8 ± 0.6 kcal/mol